Isomers, calculated energies in kJ/mol (gas phase, electronic energies; best shapes found; machine-learned potential, ±3 kJ/mol)

C=C1SC(=O)[C@H](O)[C@H]1[SiH2]F < C=C=CC(O)C(=S)O[SiH2]F < C/C(=C/[SiH2]F)SC(=O)C=O < C=C(C[SiH2]F)SC(=O)C=O < C=C1SC(O)=C(O)C1[SiH2]F < CC1=[S+]C([O-])=C(O)C1[SiH2]F < C=C1S[C@]2(O)O[C@@H]2[C@H]1[SiH2]F
0, 44, 55, 60, 66, 85, 107

FC1(C(=S)NP)CCC1 < CC/C(=C/F)C(=S)NP < FCC1(C(=S)NP)CC1 < CCC1(CF)S/C1=N\P < FCC1(/C(S)=N\P)CC1
0, 2, 20, 61, 81